Reactions found by calculation (gas phase, no zero-point energy; products apart; closed-shell steps only)

reactant: CC/C(C)=C1\[CH2:1][C:2]1(O)[OH:3]
product: CC/C(C)=C(\[CH3:1])[C:2](O)=[O:3]
bonds: broken C1–C2, O3–H4; formed C1–H4
barrier: 36 ± 2 kcal/mol
reaction energy: -48 ± 1 kcal/mol

---

reactant: C/[CH:1]=[CH:2]/CCC(N)[NH2:3]
product: C[CH2:1][C@H:2]1CC[C@H](N)[NH:3]1
bonds: broken N3–H4; formed C1–H4, C2–N3
barrier: 60 ± 1 kcal/mol
reaction energy: -11 ± 1 kcal/mol

reactant: C/C=C/CC[CH:1](N)[NH2:2]
product: C/C=C/CC[C:1](N)=[NH:2].[H:3][H:4]
bonds: broken C1–H3, N2–H4; formed H3–H4
barrier: 83 ± 1 kcal/mol
reaction energy: 18 ± 1 kcal/mol

reactant: C/C=C/C[CH2:1][CH:2](N)[NH2:3]
product: C/C=C/C[CH3:1].N[CH:2]=[NH:3]
bonds: broken C1–C2, N3–H4; formed C1–H4
barrier: 85 ± 1 kcal/mol
reaction energy: 9 ± 1 kcal/mol

reactant: C/C=[CH:1]/[CH2:2][CH2:3][CH:4](N)[NH2:5]
product: CC=[CH2:1].N[CH:4]=[NH:5].[CH2:2]=[CH2:3]
bonds: broken C1–C2, C3–C4, N5–H6; formed C1–H6
barrier: 102 ± 2 kcal/mol
reaction energy: 36 ± 1 kcal/mol

---

reactant: C/C(=[C:1](/C)CCON)[O:2][CH2:3][OH:4]
product: CC([CH:1](C)CCON)=[O:2].[CH2:3]=[O:4]
bonds: broken O2–C3, O4–H5; formed C1–H5
barrier: 33 ± 1 kcal/mol
reaction energy: 3 ± 1 kcal/mol